Calculated reactions, lowest barriers found (gas phase, no zero-point energy; products apart; machine-learned potential, ±3 kJ/mol)

C/C=C(\O)NOC(C)C
1. CC(C)=O.CCC(=N)O; reaction energy -189 kJ/mol, Ea = 104 kJ/mol  (loss of acetone)
2. C/C=C(\O)NO.C=CC; reaction energy 87 kJ/mol, Ea = 275 kJ/mol  (loss of propene)